Calculated relative energies of isomers, kcal/mol (gas phase, electronic energies; best shapes found; from a machine-learned potential, ±0.6 kcal/mol)

CC(C)(NS)NC=O  0.0
CC(C)(C=O)NNS  38.0
CC(C)(C=O)[NH2+]N[S-]  62.4

COCCC(=O)C#N  0.0
CO/C(C#N)=C\CO  7.3
COC1(C#N)CCO1  11.1
COC(=C=N)CC=O  26.5

CC(C)(C)C1(C)OB1C(N)=O  0.0
CC1(C)C[B-]2(C(N)=O)[OH+]C21C  15.4
CC1(C)C[B-]2(C(=N)O)[OH+]C21C  28.3
C=C1[OH+]/[B-](=C(/N)O)CC1(C)C  53.4

CC(C)(CF)C1C=NO1  0.0
CC(C)(/C=C/N=O)CF  2.0
[C-]#[N+]OCC(C)(C)CF  19.4